Calculated reaction path (gas phase, no zero-point energy; machine-learned potential, ±0.6 kcal/mol)

CC(C)COC#CN → C=C(C)C.NC=C=O

19
reactant, positions in Å
C 1.10 -0.32 -1.69
C -0.21 -0.28 -0.92
C -1.40 -0.61 -1.82
C -0.19 -1.26 0.24
O 0.87 -0.97 1.18
C 0.66 0.12 1.88
C 0.48 1.11 2.53
N 0.22 2.24 3.25
H 1.25 -1.31 -2.14
H 1.95 -0.11 -1.04
H 1.09 0.41 -2.50
H -0.35 0.72 -0.51
H -2.34 -0.54 -1.28
H -1.31 -1.63 -2.22
H -1.44 0.07 -2.67
H -1.14 -1.26 0.77
H 0.03 -2.27 -0.11
H 0.13 2.08 4.24
H 0.87 2.99 3.07

19
transition state, 33.7 kcal/mol above the reactant
C 1.82 -0.16 -0.15
C 0.40 -0.56 -0.52
C -0.02 -0.18 -1.93
C -0.06 -1.81 -0.03
O -1.48 -1.38 1.39
C -1.50 -0.17 1.52
C -1.15 1.00 1.17
N -0.91 2.32 1.39
H 2.55 -0.65 -0.80
H 2.05 -0.42 0.88
H 1.95 0.92 -0.26
H -0.27 0.22 0.19
H 0.62 -0.67 -2.66
H -1.05 -0.47 -2.11
H 0.07 0.90 -2.07
H 0.51 -2.35 0.71
H -0.80 -2.37 -0.58
H -1.61 2.96 1.07
H -0.52 2.57 2.29

19
product, -15.4 kcal/mol relative to the reactant
C 2.04 -0.44 -0.43
C 0.73 -0.99 -0.91
C 0.23 -0.45 -2.22
C 0.05 -1.90 -0.21
O -2.09 -0.77 2.13
C -1.56 0.17 1.69
C -0.99 1.27 1.23
N -1.28 2.56 1.80
H 2.83 -0.64 -1.16
H 2.33 -0.86 0.53
H 1.98 0.65 -0.32
H -0.31 1.17 0.41
H 0.96 -0.64 -3.01
H -0.72 -0.90 -2.50
H 0.10 0.63 -2.16
H 0.42 -2.28 0.73
H -0.89 -2.29 -0.57
H -2.25 2.81 1.72
H -1.00 2.61 2.77

Changing bonds at start, saddle and product (Å; atoms numbered as listed): C2–H12 1.09, 1.25, 2.74; C4–O5 1.44, 2.05, 3.37; C7–H12 3.17, 1.53, 1.08


CPCSC/N=C/C(C)C → C=NCC(C)C.CPC=S

26
reactant, positions in Å
C 3.42 1.00 2.34
P 2.07 1.22 1.12
C 1.71 -0.56 0.75
S 0.77 -1.35 2.07
C -0.80 -0.47 1.90
N -1.42 -0.75 0.62
C -1.54 0.24 -0.17
C -2.12 0.13 -1.54
C -1.13 0.71 -2.56
C -2.51 -1.30 -1.90
H 3.85 1.97 2.59
H 3.00 0.57 3.24
H 4.21 0.35 1.97
H 2.88 1.46 -0.03
H 2.62 -1.14 0.65
H 1.15 -0.64 -0.18
H -0.64 0.60 2.06
H -1.43 -0.87 2.69
H -1.20 1.24 0.13
H -3.01 0.76 -1.56
H -0.22 0.10 -2.59
H -0.85 1.73 -2.30
H -1.56 0.71 -3.55
H -1.63 -1.94 -1.90
H -2.97 -1.33 -2.88
H -3.21 -1.71 -1.17

26
transition state, 43.0 kcal/mol above the reactant
C 3.31 1.01 2.06
P 1.77 1.29 1.09
C 1.21 -0.43 0.85
S 0.56 -1.24 2.17
C -1.50 -0.34 2.10
N -1.83 -0.63 0.86
C -1.25 0.19 -0.08
C -1.65 0.01 -1.53
C -0.61 0.67 -2.43
C -1.84 -1.46 -1.89
H 3.83 1.96 2.18
H 3.01 0.66 3.05
H 3.97 0.28 1.61
H 2.37 1.46 -0.18
H 1.63 -1.04 0.06
H -0.06 -0.16 0.04
H -1.19 0.67 2.38
H -1.93 -0.95 2.89
H -1.12 1.24 0.22
H -2.60 0.53 -1.66
H 0.34 0.14 -2.37
H -0.43 1.71 -2.14
H -0.94 0.66 -3.47
H -0.91 -2.01 -1.74
H -2.13 -1.55 -2.94
H -2.60 -1.92 -1.27

26
product, 22.1 kcal/mol relative to the reactant
C 3.59 0.10 2.78
P 2.09 0.10 1.74
C 1.36 -1.52 2.08
S 1.45 -2.31 3.49
C -1.75 -0.06 1.55
N -1.42 -0.49 0.40
C -0.91 0.50 -0.54
C -1.72 0.52 -1.83
C -1.21 1.63 -2.73
C -1.66 -0.83 -2.54
H 4.23 0.91 2.46
H 3.30 0.28 3.82
H 4.12 -0.85 2.74
H 2.65 -0.24 0.48
H 0.74 -1.91 1.27
H 0.12 0.22 -0.78
H -1.65 0.99 1.85
H -2.14 -0.76 2.28
H -0.88 1.50 -0.09
H -2.76 0.73 -1.56
H -0.17 1.45 -3.01
H -1.26 2.60 -2.24
H -1.79 1.68 -3.65
H -0.63 -1.05 -2.82
H -2.26 -0.82 -3.44
H -2.01 -1.63 -1.89

Changing bonds at start, saddle and product (Å; atoms numbered as listed): C3–H16 1.09, 1.53, 3.57; S4–C5 1.81, 2.25, 4.37; C7–H16 2.83, 1.24, 1.10